Computed reactions, easiest found (gas phase, no zero-point energy; products apart; closed-shell steps only; machine-learned potential)

reactant: COC[C@H]1CC[C@H]1O
product: C=CCOC.C=CO
barrier: 286 ± 8 kJ/mol
reaction energy: 97 ± 1 kJ/mol

reactant: COC[C@H]1CC[C@H]1O
product: COCC1C=CC1.O
barrier: 322 ± 1 kJ/mol
reaction energy: 86 ± 1 kJ/mol

reactant: COC[C@H]1CC[C@H]1O
product: CCC(C=O)COC
barrier: 329 ± 1 kJ/mol
reaction energy: -45 ± 1 kJ/mol

reactant: COC[C@H]1CC[C@H]1O
product: COCCCCC=O
barrier: 332 ± 1 kJ/mol
reaction energy: -46 ± 1 kJ/mol

reactant: COC[C@H]1CC[C@H]1O
product: CO[C@H]1CCC[C@H]1O
barrier: 412 ± 2 kJ/mol
reaction energy: -80 ± 1 kJ/mol